Easiest reactions found, calculated (gas phase, electronic energies; relative to separate molecules; closed-shell steps only; from a machine-learned potential, ±4 kJ/mol)

CP1ONC1O.SC/C=C1/CO1

| product | barrier (kJ/mol) | reaction energy (kJ/mol) | kind |
|---|---|---|---|
| CP1ON[C@@H]1O[C@]1(CCS)CO1 | 180 | -124 | addition |